Computed reactions and barriers (gas phase, electronic energies; relative to separate molecules; closed-shell steps only)

reactant: CN(C)C(C(=S)[SH:2])=[O:1]
product: C[N+](C)=C(C(=S)[S-:2])[OH:1]
bonds: broken S2–H3; formed O1–H3
barrier: 0.40 ± 0.02 eV
reaction energy: +0.31 ± 0.02 eV

reactant: C[N:1](C)C(=O)C(=S)[SH:2]
product: C[NH+:1](C)C(=O)C(=S)[S-:2]
bonds: broken S2–H3; formed N1–H3
barrier: 0.91 ± 0.02 eV
reaction energy: +0.75 ± 0.02 eV

---

reactant: C=[C:1]1[C@@H:2]2[C@@H:3](C)[N:4]12
product: C=[C:1]=[N:4]/[CH:2]=[CH:3]/C
bonds: broken C1–C2, C3–N4
barrier: 1.12 ± 0.02 eV
reaction energy: -1.21 ± 0.02 eV

reactant: C=[C:1]1[C@@H:2]2[C@@H:3](C)[N:4]12
product: C=[C:1]=[CH:2]/[N:4]=[CH:3]\C
bonds: broken C1–N4, C2–C3
barrier: 1.92 ± 0.02 eV
reaction energy: -0.77 ± 0.02 eV

reactant: C=C1[C@@H]2[C@@H:1]([CH3:2])[N:3]12
product: C=C1C([CH:1]=[CH2:2])[NH:3]1
bonds: broken C1–N3, C2–H4; formed N3–H4
barrier: 3.00 ± 0.02 eV
reaction energy: -0.48 ± 0.02 eV

---

reactant: CC[C@@H:1]1CC[C@:2]1(C)[SH:3]
product: CC[CH2:1]CC[C:2](C)=[S:3]
bonds: broken C1–C2, S3–H4; formed C1–H4
barrier: 2.72 ± 0.02 eV
reaction energy: -0.24 ± 0.02 eV

reactant: CC[C@@H]1C[CH2:1][C@:2]1(C)[SH:3]
product: CCC(C[CH3:1])[C:2](C)=[S:3]
bonds: broken C1–C2, S3–H4; formed C1–H4
barrier: 2.83 ± 0.02 eV
reaction energy: -0.27 ± 0.02 eV

---

reactant: C[CH:1]1C=[CH:2]CC[CH2:3][CH2:4]1
product: C/[CH:1]=C/[CH2:2]CC[CH:3]=[CH2:4]
bonds: broken C1–C4, C3–H5; formed C2–H5
barrier: 2.93 ± 0.01 eV
reaction energy: +0.76 ± 0.01 eV

reactant: CC1C[CH2:4][CH2:3][CH2:2]C=[CH:1]1
product: CC(C[CH:4]=[CH2:3])[CH2:1]C=[CH2:2]
bonds: broken C2–C3, C4–H5; formed C1–H5
barrier: 3.03 ± 0.01 eV
reaction energy: +0.80 ± 0.01 eV

reactant: CC1CCC[CH2:3][CH:2]=[CH:1]1
product: C[C@H]1CCC[C@@H:3]2[C@H:1]1[CH2:2]2
bonds: broken C3–H4; formed C1–C3, C2–H4
barrier: 4.04 ± 0.02 eV
reaction energy: +0.20 ± 0.01 eV

---

reactant: COC1=C(O)[CH:1](C)[S:2]1
product: COC(/C(O)=[CH:1]/C)=[S:2]
bonds: broken C1–S2
barrier: 0.92 ± 0.02 eV
reaction energy: -1.00 ± 0.03 eV

reactant: CC1SC([O:2][CH3:1])=[C:3]1O
product: C[C@H]1SC(=[O:2])[C@@:3]1(O)[CH3:1]
bonds: broken C1–O2; formed C1–C3
barrier: 1.99 ± 0.09 eV
reaction energy: -1.60 ± 0.02 eV

reactant: COC1=[C:1]([OH:2])C(C)S1
product: COC1=[S+][C@H](C)[C@@H:1]1[O-:2]
bonds: broken O2–H3; formed C1–H3
barrier: 2.59 ± 0.03 eV
reaction energy: +1.28 ± 0.03 eV

---

reactant: C=[C:3]=C(O)[CH2:4]N.N=CC(=N)[N:1]=[O:2]
product: C=[C:3](/C(O)=[CH:4]/N)[N:1](C(=N)C=N)[OH:2]
bonds: broken C4–H5; formed N1–C3, O2–H5
barrier: 0.62 ± 0.04 eV
reaction energy: -2.22 ± 0.04 eV

---

reactant: O[C@@:1]12C[C@:4]1(S)[CH2:3][CH2:2]2
product: O[C:1](C[C:4](S)=[CH2:3])=[CH2:2]
bonds: broken C1–C4, C2–C3
barrier: 2.44 ± 0.09 eV
reaction energy: -0.69 ± 0.02 eV

reactant: O[C@]12CC[C@@:1]1([SH:2])[CH2:3]2
product: OC1([CH3:3])CC[C:1]1=[S:2]
bonds: broken C1–C3, S2–H4; formed C3–H4
barrier: 2.60 ± 0.09 eV
reaction energy: -0.67 ± 0.02 eV

reactant: S[C@@]12CC[C@:2]1([OH:1])[CH2:3]2
product: SC1([CH3:3])CC[C:2]1=[O:1]
bonds: broken O1–H4, C2–C3; formed C3–H4
barrier: 2.95 ± 0.02 eV
reaction energy: -1.06 ± 0.02 eV

reactant: O[C@@]12C[CH2:1][C@:2]1([SH:3])C2
product: OC1(C[CH3:1])C[C:2]1=[S:3]
bonds: broken C1–C2, S3–H4; formed C1–H4
barrier: 3.13 ± 0.02 eV
reaction energy: +0.17 ± 0.02 eV

reactant: S[C@]12C[C@@:2]1([OH:1])[CH2:3]C2
product: SC1(C[CH3:3])C[C:2]1=[O:1]
bonds: broken O1–H4, C2–C3; formed C3–H4
barrier: 3.57 ± 0.02 eV
reaction energy: -0.07 ± 0.02 eV

---

reactant: C=C/C(Br)=N/[OH:1].NCCN=[C:3]=[CH2:2]
product: C=C/C(Br)=N/[O:1]/[C:3](=N\CCN)[CH3:2]
bonds: broken O1–H4; formed O1–C3, H4–C2
barrier: 0.68 ± 0.04 eV
reaction energy: -1.40 ± 0.04 eV

reactant: C=[C:3]=N[CH2:4]CN.O/N=C(\Br)[CH:2]=[CH2:1]
product: C=[C:3](/N=[CH:4]/CN)[CH2:1][CH2:2]/C(Br)=N/O
bonds: broken C4–H5; formed C1–C3, C2–H5
barrier: 1.30 ± 0.04 eV
reaction energy: -1.42 ± 0.04 eV